Calculated reaction energies (gas phase, no zero-point energy; reactants and products apart; closed-shell steps only; machine-learned potential)

reaction, reaction energy (kcal/mol)
C=C/C=C/OC.FC(F)(F)O[SiH2]Cl>>COC/C=C\C[SiH](Cl)OC(F)(F)F  -27.8 ± 0.9
C=C/C=C/OC.FC(F)(F)O[SiH2]Cl>>C/C=C\[C@@H](OC)[Si@H](Cl)OC(F)(F)F  -24.9 ± 0.9
C=C/C=C/OC.FC(F)(F)O[SiH2]Cl>>CO/C=C/CC[SiH](Cl)OC(F)(F)F  -31.6 ± 0.9
C=C/C=C/OC.FC(F)(F)O[SiH2]Cl>>C/C=C/[C@@H](OC)[Si@@H](Cl)OC(F)(F)F  -25.6 ± 0.9
C=C/C=C/OC.FC(F)(F)O[SiH2]Cl>>CO/C=C/C(CC(F)(F)F)O[SiH2]Cl  -15.2 ± 0.9
C#C[SiH2]Cl.C=CN(C)C>>CC(C=C=[SiH]Cl)N(C)C  +2.8 ± 0.6
CBC.C[SiH2]Cl>>CB(C)Cl.C[SiH3]  -0.8 ± 0.4
CBC.C[SiH2]Cl>>CB(C)C.[SiH3]Cl  +0.5 ± 0.4
CBC.C[SiH2]Cl>>C.CB[SiH](C)Cl  +4.8 ± 0.4
CBC.C[SiH2]Cl>>CB(C)C[SiH2]Cl.[H][H]  -0.5 ± 0.4
C#N.Cl[SiH2]c1cccs1>>C=N[SiH](Cl)c1cccs1  -26.2 ± 0.6
C#N.Cl[SiH2]c1cccs1>>Cl[SiH2][C@@]12C=C[C@@H](C=N1)S2  +25.0 ± 0.6
C#N.Cl[SiH2]c1cccs1>>Cl[SiH2][C@@]12C=C[C@@H](N=C1)S2  +23.0 ± 0.6
C#N.Cl[SiH2]c1cccs1>>N#C[C@@H]1C=C[C@@H]([SiH2]Cl)S1  -2.2 ± 0.6
C#N.Cl[SiH2]c1cccs1>>N=CC1C=CS/C1=[SiH]/Cl  +36.5 ± 0.6
C[SiH2]N(C)NCC=O>>CN1NCCO[SiH]1C  -41.7 ± 0.6
C[SiH2]N(C)NCC=O>>CNN/C=C\O[SiH2]C  -6.4 ± 0.6
C[SiH2]N(C)NCC=O>>CN[SiH](C)NCC=O  -52.7 ± 0.6
C[SiH2]N(C)NCC=O>>CN1NC[C@@H](O)[Si@H]1C  -9.8 ± 0.6
C[SiH2]N(C)NCC=O>>CNN(C)[SiH](C)C=O  +0.1 ± 0.6
CBCC.COC(C)PS>>C.CCB(C)OC(C)PS  -55.8 ± 0.7
C#N.S[SiH2]Cl>>S[SiH2]/N=C\Cl  +6.3 ± 0.3
C#N.S[SiH2]Cl>>C#[N+][SiH2][S-].Cl  +39.3 ± 0.4
C#N.S[SiH2]Cl>>C=N[SiH](S)Cl  -24.9 ± 0.3
C#N.S[SiH2]Cl>>N=CS[SiH2]Cl  -9.6 ± 0.3
C#N.S[SiH2]Cl>>[CH]NS[SiH2]Cl  +45.7 ± 0.4
C#N.S[SiH2]Cl>>N#C[SiH](S)Cl.[H][H]  -3.1 ± 0.3
B1C2=C1OC2.C[Si]1(N=O)CO1>>C[Si]1(N=O)COBC2=C1OC2  -104.7 ± 2.1
B1C2=C1OC2.C[Si]1(N=O)CO1>>C[Si]1(N=O)CC2=C(BO1)CO2  -154.6 ± 2.1
B1C2=C1OC2.C[Si]1(N=O)CO1>>C[Si]1([O-])CC2=C(B[N+]1=O)CO2  -119.4 ± 2.1
O=C(O)[SiH2]Cl.c1cc[nH]c1>>O=C(OC1CC=CN1)[SiH2]Cl  +4.6 ± 0.7
O=C(O)[SiH2]Cl.c1cc[nH]c1>>C1=CN=CC1.O=C(O)[SiH2]Cl  +16.6 ± 0.7
O=C(O)[SiH2]Cl.c1cc[nH]c1>>O=C(OC1C=CNC1)[SiH2]Cl  +8.6 ± 0.7
O=C(O)[SiH2]Cl.c1cc[nH]c1>>O[C@@]1([SiH2]Cl)O[C@H]2C=C[C@@H]1N2  +26.6 ± 0.7
O=C(O)[SiH2]Cl.c1cc[nH]c1>>OC(O)([SiH2]Cl)C1C=CN=C1  +17.5 ± 0.7
Fc1ccc([SiH2]Cl)cc1.O>>O[SiH](Cl)c1ccc(F)cc1.[H][H]  -21.8 ± 0.7
Fc1ccc([SiH2]Cl)cc1.O>>Fc1ccccc1.O[SiH2]Cl  -22.8 ± 0.7
Fc1ccc([SiH2]Cl)cc1.O>>O[SiH2]C1(Cl)C=CC(F)=CC1  +18.8 ± 0.7
Fc1ccc([SiH2]Cl)cc1.O>>O[C@@H]1C=C(F)C=C[C@H]1[SiH2]Cl  +19.7 ± 0.7
Fc1ccc([SiH2]Cl)cc1.O>>O[C@]1(F)C=C[C@@H]([SiH2]Cl)C=C1  +12.9 ± 0.7
Fc1ccc([SiH2]Cl)cc1.O>>OC1(F)C=CC([SiH2]Cl)=CC1  +11.2 ± 0.7
Fc1ccc([SiH2]Cl)cc1.O>>OC1CC(F)=CC=C1[SiH2]Cl  +18.1 ± 0.7
BO.Nc1ccc([SiH2]Cl)cc1>>BO[SiH](Cl)c1ccc(N)cc1.[H][H]  -20.3 ± 0.8
BO.Nc1ccc([SiH2]Cl)cc1>>NC1=CCC([SiH2]Cl)=CC1BO  +0.4 ± 0.8
BO.Nc1ccc([SiH2]Cl)cc1>>NC1=CC(BO)C([SiH2]Cl)=CC1  +1.1 ± 0.8
BO.Nc1ccc([SiH2]Cl)cc1>>BOC1CC(N)=CC=C1[SiH2]Cl  +14.8 ± 0.8
CC(C)(C)[SiH2]Cl.CP(C)C>>CP(C)C[SiH](Cl)C(C)(C)C.[H][H]  +2.2 ± 0.7
CC(C)(C)[SiH2]Cl.CP(C)C>>C.CP(C)CC(C)(C)[SiH2]Cl  -0.4 ± 0.7